[1,3] hydrogen shift, calculated (gas phase, electronic energies; closed-shell steps only; from a machine-learned potential)

barrier in kJ/mol
COC(=O)C(Cl)C[S-] → CO/C([O-])=C(/Cl)CS: 157 ± 2
[S-]CC(Cl)c1ccc(Cl)cc1 → SC[C-](Cl)c1ccc(Cl)cc1: 160 ± 3
C=C(C)C(Cl)C[S-] → [CH2-]/C(C)=C(/Cl)CS: 177 ± 2
FC(F)C(Cl)C[S-] → FC(F)[C-](Cl)CS: 182 ± 2
C[Si](C)(C)C(Cl)C[S-] → C[Si](C)(C)[C-](Cl)CS: 190 ± 2
CC(C)c1ccc(N(C)C)[nH]1 → CC(C)c1ccc([NH+](C)C)[n-]1: 199 ± 3
CS(=O)c1ccc(C#N)[nH]1 → [CH2-][S+](O)c1ccc(C#N)[nH]1: 217 ± 3
CSc1ccc[nH]1 → C[SH+]c1ccc[n-]1: 241 ± 2
C=C(O)C#CC#COCC → CCOC#CC#CC(C)=O: 243 ± 2
Oc1ccc[nH]1 → O=C1CC=CN1: 268 ± 2
COPC(=N)CO → CO/P=C(/N)CO: 270 ± 2
C=C(N)/C(C)=C(/C)CO → CC(=N)/C(C)=C(/C)CO: 276 ± 3
CO[C@@H]1CC(Br)=C[C@@H](N)S1 → CO[C@@H]1CC(Br)=[C-][C@@H]([NH3+])S1: 285 ± 3
N#CCc1ccc(O)[nH]1 → N#CCc1cc[c-]([OH2+])n1: 285 ± 3
CC(N)SC(=O)CSCS → CC(N)S/C(O)=C\SCS: 287 ± 3
CC(=O)Cc1ccc[nH]1 → C=C(O)Cc1ccc[nH]1: 289 ± 3
O=CC1(C(=O)C=S)CC=N1 → O=CC1(C(O)=C=S)CC=N1: 297 ± 9
CC[C@@](O)(F)[C@@H](C)C=O → CCC(O)(F)/C(C)=C/O: 310 ± 3
CC(=O)Nc1ccc(B(O)O)[nH]1 → CC(=O)/N=C1\C=CC(=[B-](O)O)[NH2+]1: 317 ± 4
CC(=O)Oc1ccc(CF)[nH]1 → C=C(O)Oc1ccc(CF)[nH]1: 322 ± 3
Nc1ccc(CO)[nH]1 → [NH-]C1=CC=C(CO)[NH2+]1: 323 ± 2
Nc1ccc[nH]1 → [NH-]C1=CC=C[NH2+]1: 324 ± 2
CCC(C)C(N)(O)O → CC[C-](C)C([NH3+])(O)O: 324 ± 2
Nc1ccc(Br)[nH]1 → [NH-]C1=CC=C(Br)[NH2+]1: 326 ± 2
O=C(O)Cc1ccc(Br)[nH]1 → [O-]/C(O)=C\C1=CC=C(Br)[NH2+]1: 345 ± 3